Isomers by computed energy, kcal/mol (gas phase, no zero-point energy; best shapes found; from a machine-learned potential, ±0.4 kcal/mol)

Brc1cc[nH]n1 < Brc1ccn[nH]1 < BrC1=CCN=N1 < BrC1=N[NH2+][C-]=C1
0.0, 1.0, 27.2, 69.3